[3+2] cycloaddition: 6 computed examples (electronic energies, gas phase; relative to separate molecules; machine-learned potential)

reaction energy in kcal/mol
- CC(=O)OCc1ccco1.O=[O+][O-] → CC(=O)OCC1=C[C@H]2OOO[C@H]2O1: -46.9 ± 1.9
- C#CCC(=O)OC.C#[N+][O-] → C#CCC1(OC)OC=NO1: -25.6 ± 0.7
- C#[N+][O-].COC(C)=O → COC1(C)OC=NO1: -25.2 ± 0.6
- CN=[N+]=[N-].COC(=O)CC(F)(F)F → COC1(CC(F)(F)F)ON=NN1C: +13.8 ± 0.9
- C=CCCC(=O)OC.O=[O+][O-] → COC(=O)CCC1COOO1: -57.7 ± 0.5
- C#[N+][O-].CC(=O)OCC1CO1 → C[C@]1(OC[C@@H]2CO2)OC=NO1: -25.0 ± 0.8